Computed activation energies (gas phase, no zero-point energy; machine-learned potential)

Reactant: O=P(O)(O)OC(CO)OC(F)(F)F
Product: OP1(O)(O)OCC(OC(F)(F)F)O1
Barrier: 26.3 ± 0.9 kcal/mol

Reactant: O=P(O)(O)OC(CO)OC(F)(F)F
Product: O.O=P1(O)OCC(OC(F)(F)F)O1
Barrier: 55.3 ± 0.9 kcal/mol

Reactant: O=P(O)(O)OCC(O)C1CCC1
Product: OP1(O)(O)OCC(C2CCC2)O1
Barrier: 26.5 ± 0.9 kcal/mol

Reactant: NC(CO)OP(=O)(O)O
Product: NC1COP(O)(O)(O)O1
Barrier: 28.4 ± 0.7 kcal/mol

Reactant: NC(CO)OP(=O)(O)O
Product: N/C=C/O.O=P(O)(O)O
Barrier: 31.9 ± 0.6 kcal/mol

Reactant: O=P(O)(O)OCC(O)CCO
Product: O=P([O-])(O)[OH+]CC(O)CCO
Barrier: 47.0 ± 0.8 kcal/mol

Reactant: O=P(O)(O)OCC(O)CCO
Product: O=P(O)(O)OC(CO)CCO
Barrier: 68.8 ± 0.8 kcal/mol

Reactant: O=P(O)(O)OCC(O)CCO
Product: C=C(O)CCO.O=P(O)(O)O
Barrier: 70.8 ± 0.8 kcal/mol

Reactant: O=P(O)(O)OCC(O)CCO
Product: C=CC(O)COP(=O)(O)O.O
Barrier: 79.2 ± 0.8 kcal/mol

Reactant: O=P(O)(O)OCC(O)CCO
Product: CCO.O=CCOP(=O)(O)O
Barrier: 93.2 ± 0.8 kcal/mol

Reactant: O=P(O)(O)OCC(O)CCO
Product: C=O.CC(O)COP(=O)(O)O
Barrier: 100.7 ± 0.8 kcal/mol

Reactant: O=P(O)(O)OCC(O)CCO
Product: COP(=O)(O)O.O=CCCO
Barrier: 101.3 ± 0.8 kcal/mol

Reactant: O=P(O)(O)OC(CO)c1ccc(F)cc1
Product: OP1(O)(O)OCC(c2ccc(F)cc2)O1
Barrier: 24.1 ± 1.1 kcal/mol

Reactant: O=P(O)(O)OC(CO)c1ccc(F)cc1
Product: O.O=P1(O)OCC(c2ccc(F)cc2)O1
Barrier: 57.1 ± 1.1 kcal/mol

Reactant: O=P(O)(O)OC(CO)c1ccc(F)cc1
Product: O=P(O)(O)OCC(O)c1ccc(F)cc1
Barrier: 70.7 ± 1.1 kcal/mol

Reactant: O=P(O)(O)OC(CO)c1ccc(F)cc1
Product: C=O.O=P(O)(O)OCc1ccc(F)cc1
Barrier: 102.8 ± 1.1 kcal/mol

Reactant: Cc1ccc(C(CO)OP(=O)(O)O)cc1
Product: Cc1ccc(C2COP(O)(O)(O)O2)cc1
Barrier: 24.8 ± 1.1 kcal/mol

Reactant: Cc1ccc(C(CO)OP(=O)(O)O)cc1
Product: CC1=C[C@@H]2OC[C@@H](OP(=O)(O)O)[C@H]2C=C1
Barrier: 93.0 ± 1.1 kcal/mol

Reactant: O=P(O)(O)OC(CO)Oc1ccccc1
Product: OP1(O)(O)OCC(Oc2ccccc2)O1
Barrier: 27.1 ± 1.1 kcal/mol

Reactant: O=P(O)(O)O[C@@H](CO)[C@@H]1CO1
Product: OP1(O)(O)OCC(C2CO2)O1
Barrier: 28.6 ± 0.8 kcal/mol

Reactant: O=P(O)(O)O[C@@H](CO)[C@@H]1CO1
Product: CC(=O)C(CO)OP(=O)(O)O
Barrier: 65.9 ± 2.2 kcal/mol